Isomers, calculated energies in kJ/mol (gas phase, electronic energies; best shapes found; from a machine-learned potential)

| isomer | energy |
|---|---|
| CC(S)(C#N)[NH+]1[BH2-]C1O | 0 |
| CC1(S)[C]N[BH-]2C(O)[NH+]21 | 29 ± 3 |
| B[C@@H](O)[NH2+][C@](C)([S-])C#N | 109 ± 3 |

| isomer | energy |
|---|---|
| CC(=O)[C@H]1O[Si@@H]1[C@H](C)N | 0 |
| CC(=O)[C@@H]1O[Si@@H]1[C@H](C)N | 4 ± 3 |
| C/C(O)=C1\O[Si@@H]1[C@H](C)N | 67 ± 3 |
| C[C@@]12C[C@H](N)[Si@@H](O)[C-]1[OH+]2 | 160 ± 3 |

| isomer | energy |
|---|---|
| CC(C)CN(C)C=N | 0 |
| C/N=C/C(C)(C)CN | 24 ± 2 |
| CNCC(C)(C)C=N | 34 ± 2 |
| C=NCC(C)(C)CN | 35 ± 2 |
| CN1CC(C)(C)C1N | 46 ± 2 |

| isomer | energy |
|---|---|
| CC1=NPCN1C | 0 |
| CC1=[N+](C)C[P-]N1 | 96 ± 2 |
| CC1=N[P-]C[NH+]1C | 176 ± 2 |

| isomer | energy |
|---|---|
| C=C/C=C\B=O | 0 |
| C=C1C=CBO1 | 32 ± 2 |
| C#C/C=C\BO | 141 ± 2 |
| C#COBC=C | 244 ± 2 |
| BOC(=C)C#C | 244 ± 2 |
| B1CC2(C=C2)O1 | 265 ± 2 |
| Cc1ccbo1 | 275 ± 2 |
| B1O[C][C@@H]2C[C@H]12 | 308 ± 2 |

| isomer | energy |
|---|---|
| CSC(S)/C(N[SiH3])=[N+](\N)[S-] | 0 |
| CS[C@@H](S)[C@](S)(N=N)N[SiH3] | 23 ± 3 |
| CS[C@@H](S)[C@]1(N[SiH3])SN1N | 58 ± 3 |

| isomer | energy |
|---|---|
| NC1(Cl)CCC(=S)C1=O | 0 |
| N[C@@H]1C(=O)C(=S)C[C@@H]1Cl | 20 ± 3 |
| N=C1CCC(=S)C1(O)Cl | 20 ± 3 |
| N=C(Cl)CCC(S)=C=O | 64 ± 3 |
| O=C1[C@@]2(Cl)CC[C@]1(S)N2 | 91 ± 3 |

| isomer | energy |
|---|---|
| CC(=C=S)C(F)=S | 0 |
| FC1=C(C=S)CS1 | 28 ± 2 |
| FC(=S)C1CC1=S | 89 ± 2 |
| FC(=S)C1=C(S)C1 | 137 ± 2 |
| F/C(S)=C1/CC1=S | 157 ± 2 |
| CC(=S)C1=C(F)S1 | 174 ± 2 |

| isomer | energy |
|---|---|
| C[C@@H](N)C[C@]1(C)CS1 | 0 |
| C[C@@H](N)C[C@@H](C)C=S | 16 ± 2 |
| C=C(CS)CC(C)N | 18 ± 2 |

| isomer | energy |
|---|---|
| C=C1OC=CN=C1C(=O)S | 0 |
| C=C1OC=CN=C1C(O)=S | 13 ± 3 |
| C=C=C(/N=C\C=O)C(=O)S | 119 ± 3 |
| C=C1[O+]=CC=NC1C(=O)[S-] | 203 ± 9 |
| C=C1OC=C=[NH+]/C1=C(/[O-])S | 222 ± 3 |